Calculated reactions, lowest barriers found (gas phase, electronic energies; reactants and products apart; machine-learned potential)

reaction, barrier, reaction energy (kJ/mol)
COC(=O)C1CS1.[N-]=[N+]=N>>COC(=O)C1CS1=N.N#N,137 ± 3,-124 ± 3
COC(=O)C1CS1.[N-]=[N+]=N>>COC(=O)C1C/S1=N\N=N,205 ± 3,127 ± 3
COC(=O)C1CS1.[N-]=[N+]=N>>COC(=O)C([S-])CN=[N+]=N,213 ± 9,180 ± 9
COC(=O)C1CS1.[N-]=[N+]=N>>COC(=O)C1CN(N=N)S1,245 ± 3,22 ± 3
COC(=O)C1CS1.[N-]=[N+]=N>>C=NN=N.COC(=O)C=S,268 ± 3,117 ± 3
CC(=O)OC1CS1.[N-]=[N+]=N>>C=COC(C)=O.N=NN=S,161 ± 3,175 ± 3
CC(=O)OC1CS1.[N-]=[N+]=N>>CC(=O)N=[N+]=[N-].O=CCS,169 ± 3,-22 ± 3
CC(=O)OC1CS1.[N-]=[N+]=N>>CC(=O)N/N=N\OC1CS1,207 ± 3,83 ± 3
CC(=O)OC1CS1.[N-]=[N+]=N>>C[C@]1(O[C@@H]2CS2)N=NNO1,216 ± 3,125 ± 3
CC(=O)OC1CS1.[N-]=[N+]=N>>CC(=O)OC(C[S-])N=[N+]=N,223 ± 9,168 ± 9
CC(=O)OC1CS1.[N-]=[N+]=N>>CC(=O)OC(S)CN=[N+]=[N-],225 ± 3,-79 ± 3
ClCC1CS1.[N-]=[N+]=N>>C=CCCl.N=NN=S,200 ± 2,195 ± 2
ClCC1CS1.[N-]=[N+]=N>>[N-]=[N+]=NC(CS)CCl,206 ± 2,-62 ± 2
ClCC1CS1.[N-]=[N+]=N>>N=[N+]=NC(C[S-])CCl,212 ± 9,178 ± 9
ClCC1CS1.[N-]=[N+]=N>>C=[S+]C(CCl)[N-]N=N,316 ± 9,206 ± 9
C1CS1.[N-]=[N+]=N>>N=NN=S1CC1,132 ± 2,130 ± 2
C1CS1.[N-]=[N+]=N>>N#N.N=S1CC1,136 ± 2,-106 ± 2
C1CS1.[N-]=[N+]=N>>N=[N+]=NCC[S-],191 ± 9,178 ± 9
C1CS1.[N-]=[N+]=N>>[N-]=[N+]=NCCS,214 ± 2,-68 ± 2
C1CS1.[N-]=[N+]=N>>N/N=N\C1CS1,223 ± 2,-42 ± 2
C1CS1.[N-]=[N+]=N>>N=NN1CCS1,242 ± 2,19 ± 2
C1CS1.[N-]=[N+]=N>>C=NN=N.C=S,289 ± 9,108 ± 2
FCC1CS1.[N-]=[N+]=N>>[N-]=[N+]=NCC(S)CF,208 ± 3,-66 ± 2
FCC1CS1.[N-]=[N+]=N>>[N-]=[N+]=NC(CF)CS,208 ± 2,-63 ± 2
FCC1CS1.[N-]=[N+]=N>>N=N/N=S1\CC1CF,210 ± 2,140 ± 2
FCC1CS1.[N-]=[N+]=N>>C=CCF.N=NN=S,214 ± 3,195 ± 2
FCC1CS1.[N-]=[N+]=N>>FCC1CNN=NS1,232 ± 2,-60 ± 2
FCC1CS1.[N-]=[N+]=N>>N=[N+]=NC(CF)C[S-],244 ± 9,229 ± 9
FCC1CS1.[N-]=[N+]=N>>N=NN1CC(CF)S1,245 ± 2,25 ± 2
FCC1CS1.[N-]=[N+]=N>>C=NN=N.FCC=S,284 ± 3,109 ± 2
Br.C1O[C@H]1[C@@H]1CS1>>S[C@@H](CBr)[C@H]1CO1,157 ± 2,-71 ± 2